Calculated reactions, lowest barriers found (gas phase, electronic energies; reactants and products apart; closed-shell steps only; ±0.7 kcal/mol)

Reactant: CC/C(Cl)=C(/CC)C(C)(C)F
Product: CC=C=C(CC)C(C)(C)F.Cl
Reaction energy: 25 kcal/mol
Barrier: 62 kcal/mol

Reactant: CC/C(Cl)=C(/CC)C(C)(C)F
Product: C.C/C=C(Cl)\C(CC)=C(/C)F
Reaction energy: 17 kcal/mol
Barrier: 90 kcal/mol

Reactant: C=CC(C)=C=O.FB(F)F
Product: CC(=C=O)C(CF)B(F)F
Reaction energy: 25 kcal/mol
Barrier: 46 kcal/mol

Reactant: C=CC(C)=C=O.FB(F)F
Product: C/C=C(/C#[O+])C[B-](F)(F)F
Reaction energy: 16 kcal/mol
Barrier: 62 kcal/mol

Reactant: C=CC(C)=C=O.FB(F)F
Product: C=CC1C/C1=[O+]/[B-](F)(F)F
Reaction energy: 14 kcal/mol
Barrier: 63 kcal/mol

Reactant: C=CC(C)=C=O.FB(F)F
Product: C=C(C(=O)F)C(C)B(F)F
Reaction energy: 3 kcal/mol
Barrier: 64 kcal/mol

Reactant: C#CCC(C)=C=O.CBC
Product: CB(C)/C=C/CC(C)=C=O
Reaction energy: -50 kcal/mol
Barrier: 3 kcal/mol

Reactant: C#CCC(C)=C=O.CBC
Product: CB/C(=C\C)CC(C)=C=O
Reaction energy: -40 kcal/mol
Barrier: 21 kcal/mol